Calculated reactions (electronic energies, gas phase; relative to separate molecules; ±0.03 eV)

C=P.CC(=O)CC(N)=O

| product | barrier (eV) | kind |
|---|---|---|
| CPO/C(N)=C/C(C)=O | 0.85 | addition |
| CPOC(=N)CC(C)=O | 0.87 | addition |
| C=C(N)OPCC(C)=O | 1.15 |  |
| CPNC(=O)CC(C)=O | 1.85 | addition |

C=P.CC(=O)NC1CC1

| product | barrier (eV) | kind |
|---|---|---|
| C=C(NC1CC1)OPC | 1.21 | addition |
| CPO/C(C)=N\C1CC1 | 1.42 | addition |
| CPN(C(C)=O)C1CC1 | 1.61 | addition |
| C=POC(C)NC1CC1 | 1.70 | addition |
| C/C(=N/C1CC1)OCP | 1.91 | addition |
| CPCC(=O)NC1CC1 | 2.97 | addition |

C=P.Cc1ccc(CC(N)=O)cc1

| product | barrier (eV) | kind |
|---|---|---|
| CPOC(=N)Cc1ccc(C)cc1 | 0.77 | addition |
| Cc1ccc(CC(=N)OCP)cc1 | 1.22 | addition |

C=P.CC(=O)NS(C)(=O)=O

| product | barrier (eV) | kind |
|---|---|---|
| CPOS(C)(=O)=NC(C)=O | 0.90 | addition |
| C=C(NS(C)(=O)=O)OPC | 1.17 | addition |
| CC(=O)CPOS(C)(=N)=O | 1.51 |  |
| CPN(C(C)=O)S(C)(=O)=O | 1.70 | addition |
| C=S(=O)(NC(C)=O)OPC | 1.76 | addition |
| C=PO[SH](C)(=O)NC(C)=O | 2.91 | addition |